Calculated reaction path (electronic energies, gas phase; ±3 kJ/mol)

FC(=C=C1NS1)N=C=S → FC1=NC(=S)/C1=C1/NS1 (ring closure (ring of 4))

10
reactant, positions in Å
F 0.837 -2.428 -0.842
C 0.184 -1.280 -0.673
C 0.425 -0.486 0.340
C 0.590 0.305 1.345
N 1.374 1.381 1.792
S 0.104 0.733 2.948
N -0.722 -1.070 -1.684
C -1.516 -0.220 -2.005
S -2.565 0.815 -2.511
H 1.008 2.248 1.399

10
transition state, 134 kJ/mol above the reactant
F 1.334 -1.820 -1.050
C 0.351 -0.964 -0.986
C -0.169 -0.358 0.136
C 0.229 0.276 1.214
N 1.359 0.801 1.861
S -0.290 1.097 2.631
N -0.375 -0.717 -2.090
C -1.431 -0.208 -1.502
S -2.931 0.223 -1.512
H 1.644 1.668 1.404

10
product, 6 kJ/mol relative to the reactant
F 1.722 -1.257 -1.415
C 0.506 -0.840 -1.252
C -0.151 -0.127 -0.163
C 0.084 0.365 1.041
N 1.084 0.476 2.010
S -0.580 1.187 2.374
N -0.488 -0.965 -2.071
C -1.312 -0.256 -1.091
S -2.852 0.163 -1.106
H 1.705 1.252 1.782

Changing bonds at start, saddle and product (Å; atoms numbered as listed): C3–C8 3.06, 2.07, 1.49


C=C/C(=N\CC)OCC → C/C=N/C(=C\C)OCC ([1,5] hydrogen shift)

22
reactant, positions in Å
C 0.718 1.186 2.581
C 0.436 0.024 1.992
C 0.232 -0.161 0.540
N -0.345 0.575 -0.317
C -0.982 1.824 0.060
C -2.149 2.097 -0.870
O 0.771 -1.347 0.171
C 0.639 -1.695 -1.209
C 1.324 -3.026 -1.395
H 0.814 2.106 2.022
H 0.889 1.234 3.647
H 0.396 -0.887 2.575
H -0.253 2.633 -0.032
H -1.323 1.815 1.099
H -2.895 1.308 -0.786
H -1.809 2.132 -1.903
H -2.623 3.047 -0.624
H -0.420 -1.738 -1.466
H 1.090 -0.913 -1.820
H 1.261 -3.332 -2.438
H 0.854 -3.791 -0.781
H 2.375 -2.958 -1.119

22
transition state, 155 kJ/mol above the reactant
C 0.089 1.350 2.342
C 0.503 0.089 1.858
C 0.446 -0.190 0.484
N -0.317 0.495 -0.339
C -0.723 1.751 -0.031
C -1.973 2.230 -0.716
O 0.949 -1.379 0.089
C 0.592 -1.818 -1.223
C 1.315 -3.119 -1.462
H 0.674 2.229 2.098
H -0.277 1.375 3.364
H 0.487 -0.779 2.504
H 0.055 2.507 0.063
H -0.827 1.670 1.386
H -2.749 1.470 -0.662
H -1.773 2.437 -1.769
H -2.340 3.145 -0.256
H -0.490 -1.938 -1.283
H 0.878 -1.056 -1.949
H 1.078 -3.498 -2.455
H 1.016 -3.864 -0.727
H 2.391 -2.978 -1.391

22
product, 21 kJ/mol relative to the reactant
C 0.149 1.522 2.495
C 0.665 0.308 1.788
C 0.132 -0.270 0.704
N -1.004 0.178 0.004
C -0.986 1.368 -0.446
C -2.167 1.962 -1.132
O 0.602 -1.483 0.297
C 0.707 -1.652 -1.115
C 1.328 -3.003 -1.360
H 0.819 2.376 2.375
H 0.067 1.331 3.565
H 1.497 -0.222 2.232
H -0.094 1.993 -0.337
H -0.834 1.817 2.133
H -2.976 1.239 -1.178
H -1.899 2.282 -2.139
H -2.502 2.850 -0.595
H -0.283 -1.585 -1.568
H 1.331 -0.853 -1.529
H 1.431 -3.180 -2.430
H 0.705 -3.788 -0.936
H 2.313 -3.060 -0.901

Changing bonds at start, saddle and product (Å; atoms numbered as listed): C5–H14 1.09, 1.42, 2.62; C1–H14 2.60, 1.36, 1.09